CC(=O)Cl with 10 partners: lowest calculated barriers found (gas phase, no zero-point energy; reactants and products apart)

| partner | products | barrier (kJ/mol) | reaction energy (kJ/mol) |
|---|---|---|---|
| hydrazine | CC(=O)NN.Cl | 21 ± 2 | -64 ± 2 |
| dimethylborane | CB(C)OC(C)Cl | 35 ± 2 | -197 ± 2 |
| aniline | CC(=O)Nc1ccccc1.Cl | 52 ± 3 | -41 ± 3 |
| hydroxylamine | CC(=O)NO.Cl | 55 ± 2 | -44 ± 2 |
| ethanol | CCOC(C)=O.Cl | 63 ± 2 | -55 ± 2 |
| hydrazoic acid | CC(=O)N=[N+]=[N-].Cl | 97 ± 2 | -27 ± 2 |
| methyl vinyl ether | COC(Cl)CC(C)=O | 130 ± 2 | -80 ± 2 |
| hydrogen cyanide | CC(=O)/N=C\Cl | 147 ± 2 | -25 ± 2 |
| silane | CC=O.[SiH3]Cl | 152 ± 2 | -101 ± 1 |
| furan | CC(=O)[C@H]1C=C[C@@H](Cl)O1 | 153 ± 3 | -7 ± 3 |